Loss of formaldehyde, calculated (gas phase, electronic energies; products apart; closed-shell steps only; ±0.6 kcal/mol)

reaction energy in kcal/mol
- CCCN(CN)N(C)CO → C=O.CCCN(CN)NC: 19
- CC=C=NC(=O)OCF → C/C=C(/F)N=C=O.C=O: 5
- C=CC(CO)NCC → C/C=C\NCC.C=O: 17
- COC1(C#N)CCCOC1=O → C=O.N#CC1=C(O)OCCC1: 15
- N=C=C(C#CS)CO → C=O.N=C=CC#CS: 20
- CN1[C@@H]2C[C@H](CO)C[C@H]1N2 → C=O.CN1[C@@H]2CCC[C@H]1N2: 22
- C/C=C(/CCO)C(C)N → C/C=C(/C)C(C)N.C=O: 20